Calculated reactions, lowest barriers found (electronic energies, gas phase; closed-shell steps only; from a machine-learned potential, ±1 kcal/mol)

Reactant: CC(=O)c1cccc(CS(C)(=O)=O)c1
Product: C=C1C=CC=C(C(C)=O)C1OS(C)=O
Barrier: 62.2 kcal/mol
Reaction energy: 43.2 kcal/mol